Lowest calculated barriers found (electronic energies, gas phase; relative to separate molecules; products apart, ions in contact; closed-shell steps only; machine-learned potential)

reactant: O/N=C1/NOP1.OC/C=C/CO
product: OCCC(CO)N(O)C1=PON1
barrier: 26.4 ± 0.9 kcal/mol
reaction energy: -21.7 ± 0.8 kcal/mol

reactant: O/N=C1/NOP1.OC/C=C/CO
product: O/C=C\[C@H](CO)N(O)[C@@H]1NOP1
barrier: 38.0 ± 0.8 kcal/mol
reaction energy: -13.4 ± 0.8 kcal/mol

reactant: O/N=C1/NOP1.OC/C=C/CO
product: OC/C=C/COC1([N-]O)[NH2+]OP1
barrier: 46.4 ± 0.9 kcal/mol
reaction energy: 31.7 ± 0.9 kcal/mol

* * *

reactant: C/C(NO)=C(\F)C#N
product: CC(=N)C(O)(F)C#N
barrier: 46.0 ± 2.1 kcal/mol
reaction energy: -44.5 ± 0.6 kcal/mol

reactant: C/C(NO)=C(\F)C#N
product: C/C(=N\O)C(F)=C=N
barrier: 48.9 ± 0.6 kcal/mol
reaction energy: 16.6 ± 0.6 kcal/mol

reactant: C/C(NO)=C(\F)C#N
product: C/C(=N\O)C(F)C#N
barrier: 54.5 ± 0.6 kcal/mol
reaction energy: -10.7 ± 0.6 kcal/mol

* * *

reactant: CN/C=N/C1CON1
product: C=O.CN/C=N/C=N
barrier: 38.8 ± 2.1 kcal/mol
reaction energy: -33.2 ± 0.6 kcal/mol

* * *

reactant: CC[C@H](C)[C@](N)(S)NCSC
product: CCC(C)C(=N)NCSC.S
barrier: 18.7 ± 0.8 kcal/mol
reaction energy: 3.7 ± 0.8 kcal/mol

reactant: CC[C@H](C)[C@](N)(S)NCSC
product: CC[C@H](C)[C@](N)([S-])[NH2+]CSC
barrier: 30.8 ± 0.8 kcal/mol
reaction energy: 13.0 ± 0.8 kcal/mol

reactant: CC[C@H](C)[C@](N)(S)NCSC
product: CCC(C)/C(N)=N\CSC.S
barrier: 53.2 ± 0.8 kcal/mol
reaction energy: 4.5 ± 0.8 kcal/mol

reactant: CC[C@H](C)[C@](N)(S)NCSC
product: CCC(C)C(=N)S.CSCN
barrier: 58.8 ± 0.8 kcal/mol
reaction energy: 9.6 ± 0.8 kcal/mol

* * *

reactant: CP1C=CC1S.N=C=C1CO1
product: CP1[C@H](S)C[C@H]1[C@]1(C#N)CO1
barrier: 9.5 ± 0.8 kcal/mol
reaction energy: -70.4 ± 0.8 kcal/mol

reactant: CP1C=CC1S.N=C=C1CO1
product: CP1[C@@H](S)C[C@H]1[C@]1(C#N)CO1
barrier: 11.2 ± 0.8 kcal/mol
reaction energy: -69.7 ± 0.8 kcal/mol

reactant: CP1C=CC1S.N=C=C1CO1
product: CP1C(S)=C[C@H]1[C@]1(C=N)CO1
barrier: 33.4 ± 0.8 kcal/mol
reaction energy: -56.8 ± 0.8 kcal/mol

reactant: CP1C=CC1S.N=C=C1CO1
product: CP1C(S)=CC1N/C=C1/CO1
barrier: 34.5 ± 0.8 kcal/mol
reaction energy: -35.4 ± 0.8 kcal/mol

* * *

reactant: CCCN(N)CN
product: C=[NH2+].CCC[N-]N
barrier: 63.8 ± 2.1 kcal/mol
reaction energy: 61.8 ± 2.1 kcal/mol

reactant: CCCN(N)CN
product: CC/C=N/CN.N
barrier: 73.5 ± 0.5 kcal/mol
reaction energy: -11.1 ± 0.5 kcal/mol

* * *

reactant: C=CCC1OC1=C=O
product: C=CCC=C=O.[C-]#[O+]
barrier: 24.8 ± 2.0 kcal/mol
reaction energy: -42.8 ± 0.3 kcal/mol

reactant: C=CCC1OC1=C=O
product: C=C1C[C@H]2O[C@H]2C1=O
barrier: 71.0 ± 0.3 kcal/mol
reaction energy: -46.3 ± 0.3 kcal/mol

* * *

reactant: NC1(O)CCN(S)O1
product: NC(=O)CCN(O)S
barrier: 28.1 ± 0.6 kcal/mol
reaction energy: -8.6 ± 0.6 kcal/mol

reactant: NC1(O)CCN(S)O1
product: NC(O)(O)CCN=S
barrier: 37.4 ± 0.6 kcal/mol
reaction energy: -17.1 ± 2.1 kcal/mol

reactant: NC1(O)CCN(S)O1
product: N.O=C1CCN(S)O1
barrier: 38.3 ± 0.6 kcal/mol
reaction energy: 0.2 ± 0.6 kcal/mol

reactant: NC1(O)CCN(S)O1
product: NC(=O)O.SN1CC1
barrier: 42.4 ± 2.1 kcal/mol
reaction energy: -18.5 ± 0.6 kcal/mol

reactant: NC1(O)CCN(S)O1
product: N=C(O)CCN(O)S
barrier: 42.5 ± 0.6 kcal/mol
reaction energy: 2.0 ± 0.6 kcal/mol

reactant: NC1(O)CCN(S)O1
product: N=C1CCN(S)O1.O
barrier: 50.0 ± 0.6 kcal/mol
reaction energy: 9.6 ± 0.6 kcal/mol